Isomers, calculated energies in kcal/mol (electronic energies, gas phase; best shapes found; from a machine-learned potential, ±0.7 kcal/mol)

CC(C)CC1=NOC(C)O1  0.0
C=CO/N=C(\O)CC(C)C  13.2
C=CON/C(O)=C/C(C)C  34.4

NC12CCN(CC=C1O)C2  0.0
OC1=CCNC12CCNC2  2.2
C=C=C(O)C1(N)CCNC1  29.5
C=C=C(O)C(=N)CNCC  33.8